Calculated reactions and barriers (gas phase, no zero-point energy; reactants and products apart; closed-shell steps only; machine-learned potential)

C1C([OH:2])=[CH:1]1.CO[CH:4]=[CH2:3] → CO[C@H:4]([C@@H:1]1CC1=[O:2])[CH3:3] (addition): broken O2–H5; formed C1–C4, H5–C3; barrier 21.7 ± 0.3 kcal/mol   ΔE = -46.6 ± 0.3 kcal/mol

C1C([OH:2])=[CH:1]1.CO[CH:4]=[CH2:3] → CO[CH2:4][CH2:3][CH:1]1CC1=[O:2] (addition): broken O2–H5; formed C1–C3, H5–C4; barrier 34.5 ± 0.4 kcal/mol   ΔE = -43.7 ± 0.3 kcal/mol

C1=C([OH:1])C1.CO[CH:3]=[CH2:2] → CO[CH:3]([O:1]C1=CC1)[CH3:2] (addition): broken O1–H4; formed O1–C3, H4–C2; barrier 34.9 ± 0.3 kcal/mol   ΔE = -20.7 ± 0.3 kcal/mol

CO[CH:4]=[CH2:3].OC[CH2:2]C1=[CH:1]C1 → CO[CH2:4][CH2:3][CH:1]1C/C1=[CH:2]\CO (addition): broken C2–H5; formed C1–C3, H5–C4; barrier 30.3 ± 0.4 kcal/mol   ΔE = -33.1 ± 0.4 kcal/mol

CO[CH:4]=[CH2:3].OC[CH2:2]C1=[CH:1]C1 → CO[C@@H:4]([C@@H:1]1C/C1=[CH:2]\CO)[CH3:3] (addition): broken C2–H5; formed C1–C4, H5–C3; barrier 36.1 ± 0.4 kcal/mol   ΔE = -36.0 ± 0.4 kcal/mol

C1=C(CC[OH:1])C1.CO[CH:3]=[CH2:2] → CO[CH:3]([O:1]CCC1=CC1)[CH3:2] (addition): broken O1–H4; formed O1–C3, H4–C2; barrier 46.3 ± 0.4 kcal/mol   ΔE = -19.7 ± 0.4 kcal/mol

C1C([CH:2]2CC2)=[CH:1]1.CO[CH:4]=[CH2:3] → CO[C@H:4]([C@@H:1]1CC1=[C:2]1CC1)[CH3:3] (addition): broken C2–H5; formed C1–C4, H5–C3; barrier 45.8 ± 0.4 kcal/mol   ΔE = -26.0 ± 0.4 kcal/mol

C[Si](C)(C)[C:2]1=[CH:1]C1.N[CH3:3] → C[Si](C)(C)[C:2]1([CH2:3]N)C[CH2:1]1 (addition): broken C3–H4; formed C1–H4, C2–C3; barrier 44.6 ± 2.1 kcal/mol   ΔE = -46.0 ± 0.6 kcal/mol

C[Si](C)(C)[C:2]1=[CH:1]C1.[CH3:3][NH2:4] → C[Si](C)(C)[C@@:2]1([CH3:3])C[C@@H:1]1[NH2:4] (two become one): broken C3–N4; formed C1–N4, C2–C3; barrier 58.5 ± 0.6 kcal/mol   ΔE = -46.1 ± 0.6 kcal/mol

C[NH2:2].FC[C:1]1=CC1 → C[NH2+:2][C:1]1(CF)[CH-]C1 (addition): formed C1–N2; barrier 28.6 ± 0.5 kcal/mol   ΔE = +20.2 ± 0.5 kcal/mol

NC[C:2]1=[CH:1]C1.N[CH3:3] → NC[C:2]1([CH2:3]N)C[CH2:1]1 (addition): broken C3–H4; formed C1–H4, C2–C3; barrier 69.4 ± 0.5 kcal/mol   ΔE = -50.8 ± 0.5 kcal/mol

C[NH2:2].O=C(O)C1=[CH:1]C1 → C[NH2+:2][CH:1]1C/C1=C(\[O-])O (addition): formed C1–N2; barrier 11.0 ± 0.6 kcal/mol   ΔE = +4.9 ± 0.6 kcal/mol

C[NH2:3].O[C:1](C1=CC1)=[O:2] → C[NH:3][C:1](O)(C1=CC1)[OH:2] (addition): broken N3–H4; formed C1–N3, O2–H4; barrier 33.5 ± 0.6 kcal/mol   ΔE = -0.9 ± 0.6 kcal/mol

CS(=O)(=O)[C:2]1=[CH:1]C1.N[CH3:3] → CS(=O)(=O)[C@H:2]1C[C@@H:1]1[CH2:3]N (addition): broken C3–H4; formed C1–C3, C2–H4; barrier 51.5 ± 0.6 kcal/mol   ΔE = -59.0 ± 0.6 kcal/mol

C1=[C:1]([Br:2])C1.C[NH2:3] → C[NH:3][C:1]1=CC1.[BrH:2] (exchange): broken C1–Br2, N3–H4; formed C1–N3, Br2–H4; barrier 19.0 ± 0.4 kcal/mol   ΔE = -8.3 ± 0.5 kcal/mol

C[BH2:4].F[CH:2](C1=[CH:1]C1)[F:3] → C[BH:4][F:3].F[CH:2]=C1C[CH2:1]1 (exchange): broken C2–F3, B4–H5; formed C1–H5, F3–B4; barrier 19.7 ± 0.6 kcal/mol   ΔE = -64.9 ± 0.6 kcal/mol

C[BH2:3].c1c[cH:2]c(C2=[CH:1]C2)o1 → C[BH:3][CH:1]1C/C1=C1\OC=C[CH2:2]1 (addition): broken B3–H4; formed C1–B3, C2–H4; barrier 18.7 ± 0.7 kcal/mol   ΔE = -33.6 ± 0.7 kcal/mol

C[BH2:3].c1c[cH:2]c(C2=[CH:1]C2)s1 → C[BH:3][CH:1]1C/C1=C1\SC=C[CH2:2]1 (addition): broken B3–H4; formed C1–B3, C2–H4; barrier 18.5 ± 0.7 kcal/mol   ΔE = -31.9 ± 0.7 kcal/mol

C1=C([c:1]2cc[cH:2]s2)C1.C[BH2:3] → C[BH:3][C:1]1(C2=CC2)C=C[CH2:2]S1 (addition): broken B3–H4; formed C1–B3, C2–H4; barrier 36.8 ± 0.7 kcal/mol   ΔE = -7.8 ± 0.7 kcal/mol

C[BH2:5].c1c[cH:4]s[c:3]1[C:2]1=[CH:1]C1 → C[BH:5][C@@:3]12C=C[C@@H:4](S1)[C@H:1]1C[C@H:2]12 (two become one): broken B5–H6; formed C1–C4, C2–H6, C3–B5; barrier 93.8 ± 0.9 kcal/mol   ΔE = -33.9 ± 0.7 kcal/mol